Addition: 25 computed examples (gas phase, electronic energies; relative to separate molecules; closed-shell steps only)

(barrier, reaction energy; kcal/mol)
C1=C2CC2PN1.N1=C(C2=NN2)N1>>C1[C@@H]2[C@H]1PN[C@H]2N1N=C1C1=NN1  0.5 ± 0.8  -57.6 ± 0.9
C#CC1=CN1.C=C1CCO1>>C#CC1(CC2=CCO2)CN1  17.9 ± 0.7  -57.2 ± 0.7
C=CC(N)SN.CC(P)C1=[S+][BH2-]1>>CC(P)C1=[BH-][S+]1CCC(N)SN  19.4 ± 0.8  -14.6 ± 0.8
CSc1ccccn1.[CH2-][S+](C)C>>CSC1=CC=CC(C[S+](C)C)[N-]1  19.9 ± 0.8  +8.2 ± 0.9
C#CCCC#N.S=C=C1NS1>>C#CCCC(=N)C(=S)C1=NS1  20.2 ± 0.8  -21.9 ± 0.8
C1=C2CN=C2C1.C1=N[C@@H]2O[C@@H]2C1>>C1=CN([C@H]2CC3=NC[C@@H]32)[C@@H]2O[C@H]12  26.4 ± 0.8  -45.3 ± 0.9
C=CC#CP.OC1CC=C1F>>C=CC(=C=P)[C@@H]1C[C@H](O)[C@H]1F  26.8 ± 0.8  -36.3 ± 0.8
C=C=NCF.NN1CC1C=S>>C=C(/N=C\F)[C@@H](S)[C@H]1CN1N  27.1 ± 0.8  -33.4 ± 0.8
C=CP.F/C=C1/OP1>>FCC1(CC=P)OP1  28.2 ± 0.6  -39.9 ± 0.6
C=CC#CP.OC1CC=C1F>>C=CC(=C=P)[C@@H]1C[C@@H](O)[C@H]1F  28.5 ± 0.8  -34.7 ± 0.8
C=C1C[Si]1(F)P.CC1=COSC1>>C=C1CSO[C@@H]1C[C@H]1C[Si@@]1(F)P  29.0 ± 0.9  -29.0 ± 0.8
C=C(N)SC=N.CCc1cooc1=O>>CCC1=COOC1(O)CC(=N)SC=N  30.4 ± 1.0  +0.7 ± 1.0
CC(=O)[SiH3].CCC(Cl)=C=O>>C/C=C(\Cl)C(=O)C(C)(O)[SiH3]  30.8 ± 0.7  -28.9 ± 0.7
CCCC1=CN1.COc1onnc1N>>CCC[C@@]1([C@@]2(N)N=NO[C@@H]2OC)C=N1  31.2 ± 1.0  -42.7 ± 1.0
CC1=NCC1F.N=CC1CCO1>>C[C@@]1(NC[C@H]2CCO2)N=C[C@H]1F  32.8 ± 0.8  -14.9 ± 0.8
CC1=NCC1F.N=CC1CCO1>>CC1=C(F)CN1[C@@H](N)[C@H]1CCO1  35.2 ± 0.9  -9.7 ± 0.8
C=CC(=C)CF.OC(=S)C(O)Br>>C=CC(C)(CF)S/C(O)=C(/O)Br  37.8 ± 0.8  -6.2 ± 0.8
C=C(N)O.FC1=NCNO1>>C=C(N)OC1(F)NCNO1  38.0 ± 0.7  -16.4 ± 0.7
C=CC#CP.OC1CC=C1F>>C[C@@H](C#CP)[C@@]1(F)C=C[C@@H]1O  39.1 ± 0.8  -26.6 ± 0.8
NC1(CS)CN1.O=CSC1=NC1>>N[C@@]1(CS[C@]2(SC=O)CN2)CN1  40.2 ± 0.8  -27.1 ± 0.8
C=CN1CC1N.SC1=C2CC2=CO1>>C[C@@H]([C@H]1OC(S)=C2C=C21)N1C[C@H]1N  42.6 ± 1.0  -5.0 ± 0.9
Cc1nnon1.Clc1nnn[nH]1>>C=C1N=NON1C1(Cl)NN=NN1  51.1 ± 0.9  +33.4 ± 0.9
CC1(C)C[SiH2]1.CS/C=C/CO>>CSC[C@@H](CO)[Si@@H]1CC1(C)C  51.1 ± 0.8  -27.5 ± 0.8
OCCC=C=S.[SiH3]N1CC1>>OCC/C=C(\S)[SiH2]N1CC1  63.0 ± 2.1  -37.0 ± 0.7
CPN(O)C=O.PC1CCN=N1>>CPN(O)COPC1CCN=N1  64.2 ± 0.8  -3.2 ± 0.8